Computed reactant, transition state and product (gas phase, no zero-point energy; from a machine-learned potential, ±2 kJ/mol)

CC1=NC[C@H](F)[Si@H]1C → CC1=NC[C@@H](C)[Si@@H]1F

Reactant (Å):
C 1.04 1.16 -1.97
C 0.30 0.22 -1.05
N 0.29 -1.03 -1.31
C -0.44 -1.86 -0.33
C -1.36 -1.07 0.58
F -2.64 -1.01 -0.01
Si -0.61 0.66 0.54
C 0.57 1.03 1.94
H 1.48 0.61 -2.79
H 1.82 1.69 -1.42
H 0.35 1.91 -2.36
H -1.02 -2.61 -0.88
H 0.31 -2.40 0.26
H -1.48 -1.56 1.55
H -1.63 1.72 0.41
H 0.03 1.14 2.89
H 1.10 1.96 1.76
H 1.30 0.23 2.06

Transition state (Å), 184 kJ/mol above it:
C 0.78 1.14 -2.04
C 0.24 0.12 -1.09
N 0.48 -1.12 -1.33
C -0.09 -2.03 -0.34
C -0.75 -1.36 0.76
F -2.40 0.29 0.49
Si -0.80 0.67 0.44
C 0.24 0.98 1.98
H 1.40 0.67 -2.80
H 1.36 1.89 -1.50
H -0.04 1.68 -2.51
H -0.74 -2.78 -0.81
H 0.70 -2.65 0.12
H -1.16 -2.02 1.53
H -1.08 2.09 0.03
H -0.44 1.14 2.83
H 0.82 1.90 1.86
H 0.92 0.17 2.26

Product (Å), at -191 kJ/mol:
C 0.25 1.27 -2.49
C 0.01 0.42 -1.28
N 0.63 -0.70 -1.16
C 0.31 -1.48 0.04
C -0.44 -0.69 1.13
F -2.67 0.51 -0.29
Si -1.15 0.72 0.16
C 0.53 -0.17 2.20
H 0.94 0.78 -3.17
H 0.65 2.24 -2.20
H -0.69 1.47 -3.01
H -0.28 -2.34 -0.30
H 1.25 -1.88 0.43
H -1.20 -1.31 1.60
H -1.09 2.04 0.80
H 0.03 0.43 2.95
H 1.31 0.45 1.75
H 1.03 -1.00 2.70

Bond lengths, start to saddle to product (Å; atoms in order): C5-F6 1.41, 2.35, 2.90; Si7-C8 1.86, 1.89, 2.80; C5-C8 3.16, 2.83, 1.53; F6-Si7 2.69, 1.65, 1.60